Lowest calculated barriers found (electronic energies, gas phase; reactants and products apart; closed-shell steps only)

From CS[C@]1(S)O[C@@]1(C)F
- CSC(=S)C(C)(O)F: barrier 0.81 ± 0.02 eV; ΔE = -1.11 ± 0.02 eV
- CC1(F)OC1=S.CS: barrier 1.80 ± 0.02 eV; ΔE = 0.87 ± 0.02 eV  (loss of methanethiol)
- CSC(C)(F)C(=O)S: barrier 1.88 ± 0.03 eV; ΔE = -0.96 ± 0.02 eV
- COC(C)(F)C(=S)S: barrier 2.45 ± 0.03 eV; ΔE = -0.41 ± 0.02 eV
- CS/C(OS)=C(\C)F: barrier 2.87 ± 0.09 eV; ΔE = 0.68 ± 0.02 eV


From CC(Br)C(=C=C=S)CF
- C/C=C(/CF)C(Br)=C=S: barrier 1.81 ± 0.09 eV; ΔE = -0.22 ± 0.03 eV  ([1,3] shift of a group)
- C/C=C(/C#CSBr)CF: barrier 1.93 ± 0.09 eV; ΔE = 0.24 ± 0.03 eV  ([1,5] shift of a group)
- CC(Br)/C(C#CS)=C\F: barrier 2.48 ± 0.03 eV; ΔE = 0.12 ± 0.03 eV  ([1,5] hydrogen shift)
- C/C(Br)=C(/C#CS)CF: barrier 2.66 ± 0.03 eV; ΔE = 0.21 ± 0.03 eV  ([1,5] hydrogen shift)
- C=CBr.FCC#CC=S: barrier 2.83 ± 0.03 eV; ΔE = 1.51 ± 0.03 eV


From COC1CCC=C1CCN
- C=O.NCCC1=CCCC1: barrier 2.15 ± 0.03 eV; ΔE = 0.48 ± 0.03 eV  (loss of formaldehyde)


From COCC1[BH2-][OH+]1.N#CC1=C[SiH2]1
- COCC(O)BN=C=C1C[SiH2]1: barrier 2.58 ± 0.04 eV; ΔE = -1.58 ± 0.03 eV


From NC1(NO)CC=NC1=S
- N[C@]12C[C@H](NC1=S)ON2: barrier 2.10 ± 0.03 eV; ΔE = -0.56 ± 0.03 eV
- O[C@H]1C[C@@]2(N[NH2+]2)C([S-])=N1: barrier 2.16 ± 0.03 eV; ΔE = 0.44 ± 0.03 eV
- N.O/N=C1\CC=NC1=S: barrier 2.50 ± 0.03 eV; ΔE = 0.31 ± 0.03 eV  (loss of ammonia)
- N[C@]12C[C@H](N=C1S)ON2: barrier 3.06 ± 0.03 eV; ΔE = 0.10 ± 0.03 eV


From CCC(N)/C=C(/O)S
- CCC(N)C=C=S.O: barrier 1.86 ± 0.02 eV; ΔE = 0.69 ± 0.02 eV  (loss of water)
- CC/C=C/C(=O)S.N: barrier 2.11 ± 0.02 eV; ΔE = -0.16 ± 0.02 eV  (loss of ammonia)
- CCC(N)C=C=O.S: barrier 2.19 ± 0.02 eV; ΔE = 0.59 ± 0.02 eV  (loss of hydrogen sulfide)
- CC.N/C=C/C(O)=S: barrier 2.30 ± 0.03 eV; ΔE = -0.15 ± 0.02 eV  (loss of ethane)
- CCC(N)CC(=O)S: barrier 2.33 ± 0.02 eV; ΔE = -0.77 ± 0.02 eV  ([1,3] hydrogen shift)
- C=C.N/C=C/C(O)S: barrier 2.87 ± 0.02 eV; ΔE = 1.13 ± 0.02 eV  (loss of ethylene)